Isomers by computed energy, kJ/mol (gas phase, electronic energies; best shapes found)

COC1=NC(SC)=C(CBr)C1  0
C=C1CC(Br)(OC)N=C1SC  13 ± 3
COCC1=C(SC)N=C(Br)C1  64 ± 3

C/N=C/NN  0
CNCN=N  52 ± 2
CN1CN1N  156 ± 2

CC(C#N)OCBr  0
C=CC(=N)OCBr  30 ± 2
CC1N=C1OCBr  150 ± 2
C/C=N\[C]OCBr  190 ± 2

S=C1NOCC2CP12  0
SC1=NOCC2CP12  16 ± 2
C=CC/P=C(/S)N=O  115 ± 2

COC(=O)C(=O)/C(O)=C/C(C)=O  0
COC(=O)C(=O)C(=O)CC(C)=O  5 ± 2
COC(=O)C1(O)O/C1=C\C(C)=O  106 ± 2

C=C(O)C(=O)OSC  0
[CH2-][S+]1CC(O)C(=O)O1  69 ± 3
O=CC1(O)CS(=O)C1  75 ± 2
CS(=O)CC(O)=C=O  120 ± 2
[CH2-][S+]1CC(O)=C(O)O1  176 ± 3
[CH2-][S+](O)CC(O)=C=O  251 ± 2